Lowest calculated barriers found (gas phase, electronic energies; relative to separate molecules; ±0.8 kcal/mol)

product, barrier, reaction energy (kcal/mol)

Start: C1=CCN=C1.COC#CNO
COC(=C=NO)C1CC=NC1	18	-47  (addition)
COC(=C=NO)C1C=NCC1	21	-46  (addition)
COC#CN(O)C1CC=NC1	48	-18  (addition)